Isomers, calculated energies in kcal/mol (electronic energies, gas phase; best shapes found)

C=NO[Si](C)(C)C  0.0
C[Si](C)(C)/C=N\O  22.2 ± 0.5
C[Si](C)(C)/C=[NH+]/[O-]  31.0 ± 0.5
C[Si](C)(C)CN=O  34.5 ± 0.5

C[C@@H]1CSC(=S)[C@@H]1F  0.0
CC(CS)C(F)=C=S  36.6 ± 0.6
CC(C=[SH+])/C(F)=C/[S-]  68.6 ± 2.1

C=C/C(=N/C)OCCC  0.0
C=C=C(NC)OCCC  23.0 ± 0.6
CCCOC1=C(C)N1C  56.6 ± 0.6

N#C/N=C(\Cl)C1CN1  0.0
C=[NH+][CH-]/C(Cl)=N/C#N  2.8 ± 0.6
N#CN/C(Cl)=C1\CN1  21.3 ± 0.6

CCC(C=N)CN  0.0
CC/C(=C\N)CN  0.5 ± 0.5
CCC1[C@@H](N)[C@@H]1N  10.3 ± 0.5
CCC1(CN)CN1  12.7 ± 0.5

C=CC1=CCC(C)C1  0.0
CC1=CCC[C@@H]2C[C@H]12  5.0 ± 0.3
C=C/C(C)=C/C=C/C  11.8 ± 0.3
C=CC/C=C(\C)C=C  19.3 ± 0.3
C=C=C(C)[C@@H]1C[C@H]1C  36.9 ± 0.3

C1O[C@H]2CN[C@H]2O1  0.0
[C-]#[N+]CCOCO  2.9 ± 0.5
C=N/C=C/OCO  5.2 ± 0.5
OCOC1C=NC1  11.7 ± 0.5

C/N=C1/N(C)CCC1(O)Br  0.0
C/N=C1\[C@@H](O)[C@@H](Br)CN1C  4.2 ± 0.7
CCN(C)/C(=N/C)C(=O)Br  7.8 ± 0.7

CCN1COC(=O)C1C  0.0
C[C@@]12O[C@@H]1CCN2CO  24.8 ± 0.6
CCN1COC(O)=C1C  26.1 ± 0.6
CCN(CO)C(C)=C=O  35.9 ± 0.6

C/N=[N+]1/[SiH2]CCC[C-]1Cl  0.0
C=N/N=C(\Cl)C([SiH3])CC  0.7 ± 0.6
C/N=N\[C@@]1(Cl)CC[C@H]1[SiH3]  22.3 ± 0.6